Loss of formaldehyde: 10 computed examples (gas phase, electronic energies; products apart; closed-shell steps only)

(barrier, reaction energy; kcal/mol)
C=C(C#CN=O)SC | C=O.CSC#CC#N | 39.0 ± 0.6 | -45.7 ± 0.6
CC=C=C(CO)C(C)(C)O | C=O.CCC#CC(C)(C)O | 46.1 ± 0.4 | 21.2 ± 0.4
COC(C)(N)C=C(C)C | C/C(N)=C/C(C)C.C=O | 47.0 ± 0.6 | 11.7 ± 0.6
C#CPOC | C=C=P.C=O | 51.9 ± 0.3 | 24.3 ± 0.3
CO[C@@]1(F)CC[C@H](O)OC1=S | C=O.OC1CCC(F)=C(S)O1 | 56.0 ± 0.8 | 26.0 ± 0.8
C=C(C)B(C)C(=O)N(S)CO | C=C(C)B(C)C(=O)NS.C=O | 63.5 ± 0.8 | 24.1 ± 0.8
COC(=O)/C=C/CCl | C=O.O=C=CCCCl | 71.2 ± 0.6 | 35.4 ± 0.6
COC/N=C(/C)COC | C/N=C(\C)COC.C=O | 72.3 ± 0.6 | 10.3 ± 0.6
C=CC(=O)OCOC | C=CC(=O)OC.C=O | 82.0 ± 0.3 | 13.2 ± 0.3
CC(=O)COC(=O)/C=C/CCO | C/C=C/C(=O)OCC(C)=O.C=O | 92.6 ± 0.5 | 18.7 ± 0.5